Loss of hydrogen sulfide: 12 computed examples (gas phase, no zero-point energy; products apart; closed-shell steps only)

barrier, reaction energy in kJ/mol
CN(C)C1=NC(S)NC1>>CN(C)C1=NC=NC1.S  110 ± 3  24 ± 3
C=CC(=O)C(O)(S)S>>C=CC(=O)C(O)=S.S  144 ± 2  14 ± 2
C=C(S)/N=C(/C)O>>C=C=NC(C)=O.S  151 ± 2  100 ± 2
CON1CNC1S>>CON1C=NC1.S  178 ± 2  73 ± 2
OC(S)C#C/N=C/CF>>O=CC#C/N=C/CF.S  191 ± 3  43 ± 3
C=CC(=O)C(O)(S)S>>C=CC(=O)C(=O)S.S  198 ± 2  9 ± 2
BC(CS)C(F)=C(C)C>>BC(=C)C(F)=C(C)C.S  240 ± 3  63 ± 3
C=C(CN)/C(F)=C(\O)S>>C=C(CN)C(F)=C=O.S  245 ± 3  140 ± 3
CC/N=C/N(O)S>>CC/N=C/N=O.S  252 ± 2  91 ± 2
COCC[C@@](C)(S)[C@@H](C)S>>C=C(CCOC)C(C)S.S  265 ± 3  83 ± 3
CC(NS)SN>>CC(=N)SN.S  313 ± 2  -13 ± 2
SC[SiH2]Cl>>C=[SiH]Cl.S  337 ± 1  176 ± 1